Lowest calculated barriers found (electronic energies, gas phase; products apart; closed-shell steps only)

# CC1CNN(C)C=C(F)S1

| product | barrier (kcal/mol) | reaction energy (kcal/mol) | kind |
|---|---|---|---|
| C/N=C/[C@@H](F)S[C@H](C)C=N | 42.9 ± 0.7 | -16.4 ± 0.7 |  |
| C=CCNN(C)CC(F)=S | 56.0 ± 0.7 | 13.6 ± 0.7 |  |
| C=N/C=C(/F)SC(C)CN | 71.0 ± 0.7 | -12.4 ± 0.7 |  |

---

# FC[C@@]12CS[C@@H]1CCOC2=S

| product | barrier (kcal/mol) | reaction energy (kcal/mol) | kind |
|---|---|---|---|
| C=S.FCC1=CCCOC1=S | 65.1 ± 2.1 | 27.0 ± 0.8 | retro-[2+2] cycloaddition |
| O=CC[C@H]1SC[C@]1(C=S)CF | 71.8 ± 0.8 | 14.6 ± 0.8 |  |
| FC/C1=C(/S)OC/C=C/SC1 | 74.3 ± 0.8 | 42.8 ± 0.8 |  |
| C=C(CF)C(=S)OCCC=S | 75.3 ± 2.1 | 19.2 ± 0.8 |  |
| C=C[C@H]1SC[C@@]1(CF)C(O)=S | 77.7 ± 0.8 | 8.5 ± 0.8 |  |